Calculated reactions and barriers (electronic energies, gas phase; relative to separate molecules; from a machine-learned potential, ±0.8 kcal/mol)

C(=[CH2:3])[OH:4].CS(=O)CO[C:1](C)=[O:2] → CS(=O)CO[C:1](C)([OH:2])[CH2:3]C=[O:4] (addition): broken O4–H5; formed C1–C3, O2–H5; Ea = 25 kcal/mol, ΔE = -12 kcal/mol

C=C[OH:3].CS(=O)CO[C:1](C)=[O:2] → C=C[O:3][C:1](C)(OCS(C)=O)[OH:2] (addition): broken O3–H4; formed C1–O3, O2–H4; Ea = 39 kcal/mol, ΔE = -3 kcal/mol

CC(=O)OCS([CH3:1])=[O:2].O[CH:4]=[CH2:3] → CC(=O)OC[S+]([CH2-:1])[O:2][CH:4](O)[CH3:3] (addition): broken C1–H5; formed O2–C4, H5–C3; Ea = 53 kcal/mol, ΔE = 5 kcal/mol

CC(=O)O[CH2:1]S(C)=[O:2].O[CH:4]=[CH2:3] → CC(=O)O[CH-:1][S+](C)[O:2][CH:4](O)[CH3:3] (addition): broken C1–H5; formed O2–C4, H5–C3; Ea = 57 kcal/mol, ΔE = 6 kcal/mol

CC(=O)O[CH2:1]S(C)=[O:2].O[CH:4]=[CH2:3] → CC(=O)O[CH-:1][S+](C)[O:2][CH2:3][CH2:4]O (addition): broken C1–H5; formed O2–C3, H5–C4; Ea = 70 kcal/mol, ΔE = 18 kcal/mol